Easiest reactions found, calculated (electronic energies, gas phase; products apart; closed-shell steps only; machine-learned potential)

CC1=C(O)C12CO2

| product | barrier (kJ/mol) | reaction energy (kJ/mol) | kind |
|---|---|---|---|
| C=C1C(O)=C1CO | 137 ± 2 | -42 ± 1 |  |
| CC1=C2COC12O | 168 ± 1 | 121 ± 1 | [1,3] shift of a group |
| CC1=C(O)C(=O)C1 | 176 ± 8 | -259 ± 1 |  |
| CC(=C=O)C1CO1 | 269 ± 2 | -166 ± 1 |  |

CN[C@H]1C=C(C)[C@H](C)C1

| product | barrier (kJ/mol) | reaction energy (kJ/mol) | kind |
|---|---|---|---|
| C[C@H]1[C@H]2[C@@H](C[C@H]1C)N2C | 318 ± 3 | 58 ± 3 |  |
| C.CNC1=CC(C)=CC1 | 326 ± 3 | 44 ± 3 | loss of methane |
| C=C(C)C(C)C/C=N/C | 377 ± 3 | 43 ± 3 |  |
| C=C=CC(CCC)NC | 462 ± 3 | 134 ± 3 |  |

CC(=O)OC(C)C1CCC1

| product | barrier (kJ/mol) | reaction energy (kJ/mol) | kind |
|---|---|---|---|
| C=CC1CCC1.CC(=O)O | 212 ± 2 | 79 ± 2 | loss of acetic acid |
| C=C=O.CC(O)C1CCC1 | 323 ± 2 | 173 ± 2 | loss of ketene |
| C=C(CC)C(C)OC(C)=O | 333 ± 9 | -16 ± 2 |  |
| C=C[C@H](C)[C@H](C)OC(C)=O | 349 ± 9 | -12 ± 2 |  |
| COC(C)C1CCC1.[C-]#[O+] | 467 ± 2 | 128 ± 2 | loss of carbon monoxide |

CSCC(C)N(C)C

| product | barrier (kJ/mol) | reaction energy (kJ/mol) | kind |
|---|---|---|---|
| C/C=C/SC.CNC | 249 ± 2 | 70 ± 2 | loss of dimethylamine |
| C=CCSC.CNC | 273 ± 2 | 82 ± 2 | loss of dimethylamine |
| CCC(SC)N(C)C | 336 ± 2 | -10 ± 2 |  |
| C.CN(C)C1(C)CS1 | 344 ± 2 | 42 ± 2 | loss of methane |

CC(=O)OC([SiH3])CC(C)C

| product | barrier (kJ/mol) | reaction energy (kJ/mol) | kind |
|---|---|---|---|
| CC(=O)O.CC(C)/C=C/[SiH3] | 206 ± 3 | 42 ± 3 | loss of acetic acid |
| CC(C)C[C@H]1O[C@H](C)O[SiH2]1 | 207 ± 3 | -71 ± 3 |  |
| CC(=O)O.CC(C)/C=C\[SiH3] | 261 ± 3 | 48 ± 3 | loss of acetic acid |
| CC(=O)O.CC(C)CC=[SiH2] | 261 ± 3 | 128 ± 3 | loss of acetic acid |
| CC(C)CC1O[SiH2]1.CC=O | 277 ± 3 | 114 ± 3 | loss of acetaldehyde |
| C=C(O)OC([SiH3])CC(C)C | 311 ± 3 | 115 ± 3 | [1,3] hydrogen shift |
| C=C=O.CC(C)CC(O)[SiH3] | 326 ± 3 | 176 ± 3 | loss of ketene |

C[C@H]1NCC[C@@]1(C)F

| product | barrier (kJ/mol) | reaction energy (kJ/mol) | kind |
|---|---|---|---|
| C=C1CCNC1C.F | 232 ± 2 | 79 ± 2 | loss of hydrogen fluoride |
| CC1=CCNC1C.F | 244 ± 2 | 68 ± 2 | loss of hydrogen fluoride |
| C[C@@H]1CCN[C@]1(C)F | 284 ± 2 | -27 ± 2 |  |
| C=CC(C)(F)CCN | 299 ± 2 | 68 ± 2 |  |
| C[C@H]1[NH2+]C[CH-][C@@]1(C)F | 300 ± 2 | 262 ± 2 | hydrogen shift |